[R]C=CC=O with methanethiol (addition): calculated barriers for 7 substituents R (gas phase, electronic energies; relative to separate molecules; lowest routes found; ±0.6 kcal/mol)

R = methoxymethyl: COC/C=C\C=O.CS → COCC(CC=O)SC

| R | barrier (kcal/mol) | reaction energy (kcal/mol) |
|---|---|---|
| amino | 36 | -8 |
| dihydroxyboryl | 37 | -26 |
| 4-chlorophenyl | 38 | -22 |
| mercapto | 40 | -15 |
| cyano | 42 | -21 |
| chloro | 48 | -22 |
| methoxymethyl | 49 | -22 |